Calculated barriers for different R in [R]C1CO1 with hydroxide (gas phase, electronic energies; relative to the pair in contact; lowest routes found; ±0.5 kcal/mol)

R = 4-cyanophenyl: N#Cc1ccc(C2CO2)cc1.[OH-] → N#Cc1ccc(C(O)C[O-])cc1

| R | barrier relative to R = H (kcal/mol) | reaction energy (kcal/mol) |
|---|---|---|
| methoxy | 8 | -24 |
| fluoro | 9 | -29 |
| 4-cyanophenyl | 5 | -32 |
| H | 0 | -36 |
| aminomethyl | 8 | -27 |
(R = H: 8 kcal/mol)